Calculated reactions and barriers (gas phase, electronic energies; products apart; closed-shell steps only; machine-learned potential, ±3 kJ/mol)

FC1=C[SiH2:1][CH2:2][O:3]C1>>FC1=C[SiH:1]([CH3:2])[O:3]C1
broken Si1–H4, C2–O3; formed Si1–O3, C2–H4
barrier 250 kJ/mol, ΔE = -193 kJ/mol

FC1=C[SiH2:1]C[O:2]C1>>FC1=C[SiH-:1]C[OH+:2]C1
broken Si1–H3; formed O2–H3
barrier 304 kJ/mol, ΔE = 299 kJ/mol

FC1=[CH:1][SiH2][CH2:2][O:3][CH2:4]1>>FC([CH2:1][SiH2][CH:2]=[O:3])=[CH2:4]
broken C2–H5, O3–C4; formed C1–H5
barrier 319 kJ/mol, ΔE = 20 kJ/mol

C1OC[SiH2:4][CH:3]=[C:2]1[F:1]>>C(OC[SiH2:4][F:1])[C:2]#[CH:3]
broken F1–C2, C3–Si4; formed F1–Si4
barrier 321 kJ/mol, ΔE = -27 kJ/mol

C1=[C:2]([F:1])[CH2:3]OC[SiH2]1>>C1=[C:2]=[CH:3]OC[SiH2]1.[FH:1]
broken F1–C2, C3–H4; formed F1–H4
barrier 362 kJ/mol, ΔE = 183 kJ/mol

CC/[CH:1]=C(O)\C=C(\NC)[OH:2]>>CC[CH2:1]/C(O)=C\C(NC)=[O:2]
broken O2–H3; formed C1–H3
barrier 69 kJ/mol, ΔE = -79 kJ/mol

CC/C=C([OH:1])\[CH:2]=C(\NC)[OH:3]>>CC/C=C(/[OH:1])[CH2:2]C(NC)=[O:3]
broken O1–H4, O3–H5; formed O1–H5, C2–H4
barrier 198 kJ/mol, ΔE = -75 kJ/mol

CC/[CH:1]=C([OH:2])\[CH:3]=C(\NC)[OH:4]>>CC[CH2:1]C(=[O:2])[CH2:3]C(NC)=[O:4]
broken O2–H5, O4–H6; formed C1–H6, C3–H5
barrier 206 kJ/mol, ΔE = -119 kJ/mol

CC/C=C(O)\[CH:1]=C(/O)[NH:2]C>>CC/C=C(/O)[CH2:1]/C(O)=[N:2]/C
broken N2–H3; formed C1–H3
barrier 238 kJ/mol, ΔE = -11 kJ/mol

CC/C=C(O)\C=C(/[OH:1])[NH:2]C>>CC/C=C(O)\C=C(/[OH2+:1])[N-:2]C
broken N2–H3; formed O1–H3
barrier 268 kJ/mol, ΔE = 232 kJ/mol